[1,5] shift of a group, calculated reaction energy and barrier (electronic energies, gas phase; closed-shell steps only; machine-learned potential)

reaction energy, barrier in kJ/mol
C=C1PCSCC=C1C | C=C/C(C)=C1\CSCP1 | -15 ± 3 | 175 ± 3
C=C(F)C(=C=NC)OCCl | CC/C(F)=C(\C#N)OCCl | -151 ± 3 | 185 ± 9
C=CC1=C(CO)[C@@H](O)[C@@H](S)N1 | C=C1/C(=C\CO)N[C@H](S)[C@@H]1O | 6 ± 3 | 244 ± 4
O=[N+]([O-])OCCS | O=NOCC[SH]=O | -15 ± 2 | 248 ± 2
C1=CNCCC=N1 | N=C/C=N\C1CC1 | 86 ± 2 | 257 ± 9
C=C(/C=N\SC)CCBr | CC/C(=C\N=S)CCBr | 44 ± 9 | 271 ± 3
C=C(C#CNN)CC(C)(N)O | CC(N)(O)CC(=C=C=N)CN | -90 ± 3 | 283 ± 3
C=c1oc(C)c(N)c1=C | C=C1C/C1=C(\N)C(C)=O | 103 ± 3 | 286 ± 3
CC1CN=C(Cl)C(Cl)=N1 | CN1CC=NC(Cl)=C1Cl | 58 ± 3 | 288 ± 3
CC1(C)C=CC=C=C1O | CC1(C)C#CC=CC1O | 82 ± 2 | 332 ± 2
CC1=C=C(C(=O)F)OC(C)=N1 | CC1=NC(C)(C(=O)F)OC#C1 | 159 ± 3 | 346 ± 4
COC#CC1=CC(N)(F)C1 | COC1=C=C(/C=C(/N)F)C1 | 243 ± 9 | 379 ± 9